Calculated relative energies of isomers, kcal/mol (gas phase, electronic energies; best shapes found; machine-learned potential, ±0.6 kcal/mol)

CC1OCNCC1=O  0.0
C[C@@H](O)[C@H]1C=NCO1  4.5
C[C@@H](O)[C@@H]1C=NCO1  4.5
C=NCC(=O)C(C)O  8.3
C=N/C=C(/O)C(C)O  14.3
C=NC/C(O)=C(/C)O  18.0